Calculated reaction path (electronic energies, gas phase; ±1.5 kJ/mol)

CCC=[N+]=[N-] → C=CC.N#N (loss of nitrogen)

11
reactant, positions in Å
C 1.156 -0.174 0.319
N 1.781 0.936 0.076
N 2.307 1.932 -0.111
C -0.314 -0.146 0.616
C -1.195 -0.282 -0.624
H 1.730 -1.072 0.163
H -0.553 0.781 1.141
H -0.531 -0.957 1.312
H -2.250 -0.289 -0.353
H -1.023 0.548 -1.309
H -0.973 -1.205 -1.156

11
transition state, 131 kJ/mol above the reactant
C 1.167 -0.304 0.774
N 1.722 1.196 -0.474
N 2.279 2.104 -0.747
C -0.311 -0.164 0.779
C -1.105 -0.327 -0.510
H 1.425 -1.036 -0.012
H -0.629 0.715 1.341
H -0.511 -1.018 1.453
H -2.179 -0.347 -0.323
H -0.898 0.504 -1.185
H -0.827 -1.249 -1.020

11
product, -203 kJ/mol relative to the reactant
C 0.395 -0.650 1.260
N 2.087 0.549 -1.855
N 3.019 0.945 -1.434
C -0.651 0.074 0.863
C -1.196 0.086 -0.528
H 0.928 -1.289 0.567
H -1.157 0.701 1.589
H 0.742 -0.623 2.282
H -2.238 -0.236 -0.537
H -1.169 1.091 -0.950
H -0.626 -0.573 -1.179

Changing bonds at start, saddle and product (Å; atoms numbered as listed): C1-N2 1.30, 2.03, 3.74; C4-H8 1.09, 1.11, 2.11; C1-H8 2.11, 1.95, 1.08